Lowest calculated barriers found (gas phase, electronic energies; reactants and products apart; from a machine-learned potential)

C#CC1=CC1.S
1. C=C=C1CC1S; Ea = 37.7 ± 0.5 kcal/mol   reaction energy -35.2 ± 0.4 kcal/mol  (addition)
2. SC=C=C1CC1; Ea = 42.8 ± 0.4 kcal/mol   reaction energy -35.3 ± 0.4 kcal/mol  (addition)
3. C=C(S)C1=CC1; Ea = 43.2 ± 2.0 kcal/mol   reaction energy -36.4 ± 0.4 kcal/mol  (addition)
4. C#C[C@@H]1C[C@H]1S; Ea = 43.8 ± 2.0 kcal/mol   reaction energy -44.5 ± 0.4 kcal/mol  (addition)
5. C=CC#CCS; Ea = 51.4 ± 2.0 kcal/mol   reaction energy -52.0 ± 0.4 kcal/mol

* * *

CNPC1N=C1C
1. CN[P-]C1[NH+]=C1C; Ea = 43.4 ± 0.6 kcal/mol   reaction energy 33.1 ± 0.5 kcal/mol  ([1,3] hydrogen shift)
2. CNP1[C@@H]2[C@@H](C)N21; Ea = 46.3 ± 0.5 kcal/mol   reaction energy -8.6 ± 0.5 kcal/mol

* * *

C/C=C(/C=S)C(C)CCP
1. CC[C@@]1(C=S)PCC[C@@H]1C; Ea = 39.4 ± 2.1 kcal/mol   reaction energy -16.3 ± 0.7 kcal/mol
2. C/C=C\C(C)CCPC=S; Ea = 68.7 ± 0.7 kcal/mol   reaction energy 3.2 ± 0.7 kcal/mol
3. C/C=C(/C=S)C(C)C.C=P; Ea = 87.9 ± 2.1 kcal/mol   reaction energy 23.9 ± 0.7 kcal/mol